Calculated reactions (gas phase, electronic energies; reactants and products apart; closed-shell steps only)

reactant: C#CC[CH:1]1N(C)[S:2]1
product: C#CC/[CH:1]=[N+](/C)[S-:2]
bonds: broken C1–S2
barrier: 28.7 ± 0.5 kcal/mol
reaction energy: -4.7 ± 0.5 kcal/mol

reactant: C[N:2]1SC1CC#[CH:1]
product: C[N+:2]12SC1C[C-]=[CH:1]2
bonds: formed C1–N2
barrier: 40.1 ± 0.5 kcal/mol
reaction energy: +39.6 ± 0.5 kcal/mol

reactant: C#CC[CH:1]1[S:2][N:3]1C
product: C#CC/[C:1]([SH:2])=[N:3]/C
bonds: broken C1–H4, S2–N3; formed S2–H4
barrier: 45.0 ± 2.1 kcal/mol
reaction energy: -19.6 ± 0.5 kcal/mol

---

reactant: C/C(C=[CH2:3])=[CH:4]/Cl.FC1NO[CH:2]=[CH:1]1
product: CC1=C[CH2:3][C@@H:1]2[C@@H](F)NO[C@@H:2]2[C@H:4]1Cl
bonds: formed C1–C3, C2–C4
barrier: 28.2 ± 0.8 kcal/mol
reaction energy: -39.9 ± 0.8 kcal/mol

reactant: C/C(C=[CH2:3])=[CH:4]/Cl.FC1NO[CH:2]=[CH:1]1
product: CC1=C[CH2:3][C@H:2]2ON[C@H](F)[C@H:1]2[C@H:4]1Cl
bonds: formed C1–C4, C2–C3
barrier: 31.8 ± 0.8 kcal/mol
reaction energy: -39.2 ± 0.8 kcal/mol

---

reactant: C=CC(C)(C)C(=[NH:1])[SH:2]
product: C=CC(C)(C)C([NH2:1])=[S:2]
bonds: broken S2–H3; formed N1–H3
barrier: 27.2 ± 0.6 kcal/mol
reaction energy: -11.1 ± 0.6 kcal/mol

reactant: CC(C)(C(S)=[NH:3])[CH:2]=[CH2:1]
product: CC1(C)C(S)=[N:3][CH2:1][CH2:2]1
bonds: broken N3–H4; formed C1–N3, C2–H4
barrier: 86.3 ± 0.6 kcal/mol
reaction energy: -16.6 ± 0.6 kcal/mol

---

reactant: CC[C@]1(C)C[CH2:1][O:2][S:3][C@H]1Br
product: CC[C@](C)(C[CH:1]=[O:2])[C@H](Br)[SH:3]
bonds: broken C1–H4, O2–S3; formed S3–H4
barrier: 69.4 ± 2.1 kcal/mol
reaction energy: -5.3 ± 0.7 kcal/mol

reactant: CC[C@]1(C)CC[O:1][S:2][C@H:3]1Br
product: CCC(C)(CC[OH:1])[C:3](Br)=[S:2]
bonds: broken O1–S2, C3–H4; formed O1–H4
barrier: 70.6 ± 0.7 kcal/mol
reaction energy: +0.7 ± 0.7 kcal/mol

reactant: CC[C@@]1(C)[C@H](Br)S[O:3][CH2:2][CH2:1]1
product: CC[C@@](C)([C@H](Br)S[OH:3])[CH:1]=[CH2:2]
bonds: broken C1–H4, C2–O3; formed O3–H4
barrier: 81.1 ± 0.7 kcal/mol
reaction energy: +13.8 ± 0.7 kcal/mol

---

reactant: N#C/C(C#[CH:1])=C/[NH2:2]
product: N#CC(=C=[CH2:1])C=[NH:2]
bonds: broken N2–H3; formed C1–H3
barrier: 44.1 ± 0.5 kcal/mol
reaction energy: +4.7 ± 0.5 kcal/mol

reactant: C#C/C(C#[N:1])=C\[NH2:2]
product: C#CC(=C=[NH:1])C=[NH:2]
bonds: broken N2–H3; formed N1–H3
barrier: 107.1 ± 0.5 kcal/mol
reaction energy: +27.6 ± 0.5 kcal/mol

---

reactant: CC[C:1]#C[O:2][C:3](C)(ONC)[NH2:4]
product: CC[CH:1]=C=[O:2].CNO[C:3](C)=[NH:4]
bonds: broken O2–C3, N4–H5; formed C1–H5
barrier: 13.9 ± 0.8 kcal/mol
reaction energy: -16.5 ± 0.8 kcal/mol

reactant: CCC#CO[C:1](ONC)([CH3:2])[NH2:3]
product: CCC#CO[C:1](ONC)=[CH2:2].[NH3:3]
bonds: broken C1–N3, C2–H4; formed N3–H4
barrier: 80.4 ± 0.8 kcal/mol
reaction energy: +30.8 ± 0.8 kcal/mol

reactant: CNOC(C)(N)O[C:3]#[C:2]C[CH3:1]
product: CNOC(C)(N)O[CH:3]=[C:2]1C[CH2:1]1
bonds: broken C1–H4; formed C1–C2, C3–H4
barrier: 93.3 ± 0.8 kcal/mol
reaction energy: -0.2 ± 0.8 kcal/mol

reactant: CNOC(C)(N)OC#[C:3][CH2:2][CH3:1]
product: CNOC(C)(N)OC#[CH:3].[CH2:1]=[CH2:2]
bonds: broken C1–H4, C2–C3; formed C3–H4
barrier: 111.4 ± 0.8 kcal/mol
reaction energy: +30.2 ± 0.8 kcal/mol